Easiest reactions found, calculated (gas phase, electronic energies; reactants and products apart)

reactant: C#CC[SiH2]Cl.CC(=O)O
product: C=C=C[SiH2]Cl.CC(=O)O
reaction energy: -2.5 ± 0.6 kcal/mol
barrier: 30.8 ± 0.7 kcal/mol

reactant: C#CC[SiH2]Cl.CC(=O)O
product: C=C(C[SiH2]Cl)OC(C)=O
reaction energy: -28.0 ± 0.6 kcal/mol
barrier: 31.0 ± 0.6 kcal/mol

reactant: C#CC[SiH2]Cl.CC(=O)O
product: C=C=CC(C)(O)O[SiH2]Cl
reaction energy: -22.0 ± 0.6 kcal/mol
barrier: 31.1 ± 0.6 kcal/mol

reactant: C#CC[SiH2]Cl.CC(=O)O
product: CC(O)(O)C=C=C[SiH2]Cl
reaction energy: -0.8 ± 0.6 kcal/mol
barrier: 38.9 ± 0.6 kcal/mol

reactant: C#CC[SiH2]Cl.CC(=O)O
product: C=C(O)OC(=C)C[SiH2]Cl
reaction energy: -1.7 ± 0.6 kcal/mol
barrier: 46.5 ± 0.6 kcal/mol

reactant: C#CC[SiH2]Cl.CC(=O)O
product: C=C(COC(C)=O)[SiH2]Cl
reaction energy: -24.3 ± 0.6 kcal/mol
barrier: 56.0 ± 0.6 kcal/mol

reactant: C#CC[SiH2]Cl.CC(=O)O
product: CC(=O)/C=C(\O)C[SiH2]Cl
reaction energy: -34.9 ± 0.6 kcal/mol
barrier: 57.6 ± 0.6 kcal/mol

reactant: C#CC[SiH2]Cl.CC(=O)O
product: CC(=O)O/C=C/C[SiH2]Cl
reaction energy: -25.4 ± 0.6 kcal/mol
barrier: 59.3 ± 0.6 kcal/mol

reactant: CC(=O)O.C[SiH2]Cl
product: C[SiH2]OC(C)(O)Cl
reaction energy: 7.3 ± 0.5 kcal/mol
barrier: 24.7 ± 0.5 kcal/mol

reactant: CC(=O)O.C[SiH2]Cl
product: C[C@H](O)O[Si@H](C)Cl
reaction energy: -29.2 ± 0.5 kcal/mol
barrier: 36.2 ± 0.6 kcal/mol

reactant: CC(=O)O.C[SiH2]Cl
product: CC=O.C[SiH](O)Cl
reaction energy: -19.1 ± 0.5 kcal/mol
barrier: 40.1 ± 0.5 kcal/mol

reactant: CC(=O)O.C[SiH2]Cl
product: CC(=O)O[SiH](C)Cl.[H][H]
reaction energy: -19.1 ± 0.5 kcal/mol
barrier: 43.8 ± 0.5 kcal/mol

reactant: N.[SiH3]Cl
product: N[SiH2]Cl.[H][H]
reaction energy: -11.2 ± 0.2 kcal/mol
barrier: 47.0 ± 0.2 kcal/mol

reactant: N.NC[SiH2]Cl
product: Cl.NC[SiH2]N
reaction energy: 13.1 ± 0.3 kcal/mol
barrier: 13.4 ± 0.3 kcal/mol

reactant: N.NC[SiH2]Cl
product: NC[SiH](N)Cl.[H][H]
reaction energy: -12.6 ± 0.3 kcal/mol
barrier: 36.4 ± 0.4 kcal/mol